Substituent effects on [R]CC(O)(OC)C(C)=O (loss of methanol), computed (gas phase, electronic energies; lowest routes found)

R = vinyl: C=CCC(O)(OC)C(C)=O → C=CCC(=O)C(C)=O.CO

barrier, kJ/mol
COC(C)(O)C(C)=O → CC(=O)C(C)=O.CO: 193 ± 1
COC(O)(CCN)C(C)=O → CC(=O)C(=O)CCN.CO: 202 ± 3
C=CCC(O)(OC)C(C)=O → C=CCC(=O)C(C)=O.CO: 203 ± 2
COCC(O)(OC)C(C)=O → CO.COCC(=O)C(C)=O: 204 ± 2
COC(O)(Cc1cccs1)C(C)=O → CC(=O)C(=O)Cc1cccs1.CO: 220 ± 4